Lowest calculated barriers found (gas phase, electronic energies; reactants and products apart; machine-learned potential, ±3 kJ/mol)

Reactant: C=C(Cl)C(=O)Cl.CC#C[SiH2]C
Product: C[SiH2]C1=C(C)OC(Cl)=C(Cl)C1
Barrier: 94 kJ/mol
Reaction energy: -118 kJ/mol

Reactant: C=C(Cl)C(=O)Cl.CC#C[SiH2]C
Product: C[SiH2]C1=C(C)CC(Cl)=C(Cl)O1
Barrier: 101 kJ/mol
Reaction energy: -104 kJ/mol

Reactant: C=C(Cl)C(=O)Cl.CC#C[SiH2]C
Product: CC#C[SiH](C)O/C(Cl)=C(\C)Cl
Barrier: 116 kJ/mol
Reaction energy: -174 kJ/mol

Reactant: C=C(Cl)C(=O)Cl.CC#C[SiH2]C
Product: C=C=C([SiH2]C)C(C)(Cl)C(=O)Cl
Barrier: 147 kJ/mol
Reaction energy: -75 kJ/mol

Reactant: C=C(Cl)C(=O)Cl.CC#C[SiH2]C
Product: CC#C[SiH](C)C/C(Cl)=C(\O)Cl
Barrier: 181 kJ/mol
Reaction energy: -70 kJ/mol


Reactant: CC1=C(O)OO1.CS/C=C/CO
Product: CS[C@@H](/C=C/O)[C@@]1(C)OO[C@@H]1O
Barrier: 156 kJ/mol
Reaction energy: -150 kJ/mol


Reactant: CCN(C(N)=S)C(OC)OC
Product: CC[NH+](C(=N)[S-])C(OC)OC
Barrier: 207 kJ/mol
Reaction energy: 100 kJ/mol

Reactant: CCN(C(N)=S)C(OC)OC
Product: C=C.COC(/N=C(\N)S)OC
Barrier: 252 kJ/mol
Reaction energy: 148 kJ/mol

Reactant: CCN(C(N)=S)C(OC)OC
Product: CCS/C(N)=N/C(OC)OC
Barrier: 283 kJ/mol
Reaction energy: 31 kJ/mol

Reactant: CCN(C(N)=S)C(OC)OC
Product: CCN=C(OC)OC.NC=S
Barrier: 313 kJ/mol
Reaction energy: 72 kJ/mol

Reactant: CCN(C(N)=S)C(OC)OC
Product: CCN(C)C(N)=S.COC=O
Barrier: 315 kJ/mol
Reaction energy: -25 kJ/mol


Reactant: CC#CCNP.CC(C)N=C=N
Product: C/C=C(\CNP)C(=N)N=C(C)C
Barrier: 151 kJ/mol
Reaction energy: -159 kJ/mol

Reactant: CC#CCNP.CC(C)N=C=N
Product: C=C=C(CNP)/C(N)=N\C(C)C
Barrier: 245 kJ/mol
Reaction energy: -92 kJ/mol